Isomers by computed energy, kcal/mol (gas phase, electronic energies; best shapes found; from a machine-learned potential)

N=C(C(=O)Cl)C1COCS1  0.0
CSC1CON=C1C(=O)Cl  22.4 ± 0.7
CS/C(C)=C(/N=O)C(=O)Cl  46.7 ± 0.7
C=C(SC)C(N=O)C(=O)Cl  52.5 ± 0.7
C/[S+]=C1\CO[N-]\C1=C(\O)Cl  81.5 ± 2.1

---

FC1(F)CCNC1  0.0
C=NCC(C)(F)F  8.7 ± 0.5
F[C@H]1CNC[C@H]1F  11.9 ± 0.5
FC1(F)[CH-]C[NH2+]C1  61.4 ± 0.5